Computed reactions and their energies (gas phase, no zero-point energy; products apart; closed-shell steps only; machine-learned potential, ±0.7 kcal/mol)

# C[C@@]1(F)C[C@H](N)C(O)=C1C=O
* C[C@@]1(F)C[C@H](N)C(=O)/C1=C\O, reaction energy -1.2 kcal/mol
* C=C1CC(N)C(O)=C1C=O.F, reaction energy 14.5 kcal/mol
* CC1(F)C=CC(O)=C1C=O.N, reaction energy 17.8 kcal/mol
* C[C@@]1(F)C[C@H](N)C(=O)[C@H]1C=O, reaction energy 6.5 kcal/mol
* CC(F)(CC=N)/C(C=O)=C/O, reaction energy 18.9 kcal/mol
* CC(C)(F)/C(C=O)=C(/O)C=N, reaction energy 21.8 kcal/mol

# CC(=O)CC=C=[O+]C(C)(C)C
* CC(=O)CC=C=[O+]CC(C)C, reaction energy 11.0 kcal/mol

# C=C=C1CNOC(=O)C1
* C=C=C(C=N)CC(=O)O, reaction energy -37.9 kcal/mol
* C=C=C1CC(=O)OC1N, reaction energy -41.4 kcal/mol
* C=NOC(=O)CC#CC, reaction energy 7.7 kcal/mol
* C=CC12CC(=O)ON1C2, reaction energy -6.3 kcal/mol
* C=C=C(C=C=O)CNO, reaction energy 26.6 kcal/mol
* C=C1OCC#CCNO1, reaction energy 54.6 kcal/mol